Easiest reactions found, calculated (electronic energies, gas phase; from a machine-learned potential, ±0.6 kcal/mol)

{"reactant": "C#CC1(C)CB1C=C", "reactions_kcal_mol": [{"product": "C#CC(=C)CBC=C", "barrier": 18.6, "reaction_energy": -8.7}, {"product": "C#C/C(C)=C\\BC=C", "barrier": 56.4, "reaction_energy": -14.6}]}